Calculated reaction path (electronic energies, gas phase; ±0.03 eV)

NCC(=O)OC(=O)CCl → NCC(=O)O.O=C=CCl

15
reactant, positions in Å
C 1.99 -0.16 -1.44
C 1.55 -1.10 -0.34
O 1.85 -2.23 -0.18
O 0.76 -0.43 0.63
C -0.50 -0.05 0.27
O -0.96 -0.24 -0.82
C -1.20 0.61 1.43
Cl 3.20 -0.89 -2.48
N -2.55 1.04 1.17
H 2.39 0.74 -0.99
H 1.11 0.09 -2.03
H -0.58 1.46 1.74
H -1.18 -0.09 2.26
H -3.11 0.26 0.88
H -2.56 1.69 0.39

15
transition state, 1.68 eV above the reactant
C 1.98 -0.33 -1.38
C 1.83 -1.24 -0.32
O 1.87 -2.34 0.03
O 0.89 -0.27 0.83
C -0.20 0.20 0.39
O -0.46 0.31 -0.85
C -1.22 0.70 1.39
Cl 2.86 -0.96 -2.75
N -2.57 0.87 0.91
H 2.29 0.66 -1.08
H 0.50 -0.02 -1.37
H -0.83 1.65 1.75
H -1.20 0.02 2.23
H -2.96 -0.02 0.63
H -2.58 1.46 0.08

15
product, 1.12 eV relative to the reactant
C 2.47 -0.69 -1.44
C 2.17 -1.74 -0.70
O 1.88 -2.69 -0.10
O 0.87 0.13 0.99
C -0.24 0.36 0.58
O -0.61 0.17 -0.70
C -1.36 0.92 1.45
Cl 3.08 -0.94 -3.04
N -2.68 1.06 0.87
H 2.51 0.29 -1.00
H 0.18 -0.17 -1.16
H -1.00 1.89 1.80
H -1.40 0.28 2.33
H -3.02 0.16 0.55
H -2.65 1.66 0.07

Bond lengths, start to saddle to product (Å; atoms in order): C1–H11 1.09, 1.51, 2.36; C2–O4 1.41, 1.78, 2.84; O6–H11 2.42, 1.14, 0.97